Easiest reactions found, calculated (gas phase, electronic energies; relative to the pair in contact; closed-shell steps only; from a machine-learned potential, ±0.7 kcal/mol)

reactant: O=Cc1ccc(F)cc1.[Cl-]
product: [O-]C(Cl)=C1C=CC(F)C=C1
reaction energy: +17.8 kcal/mol
barrier: 102.7 kcal/mol